Calculated relative energies of isomers, kJ/mol (electronic energies, gas phase; best shapes found; ±3 kJ/mol)

C=CCCCC(=O)N(C)COC < COCN(C)C(=O)CC1CCC1 < COCN(C)/C(O)=C/C1CCC1
0, 19, 115

---

C=C/[BH-]=C\C=[SH+] < [SH+]=CC=[B-]1CC1 < SC1C=BCC1
0, 48, 104